Loss of hydrogen cyanide: 6 computed examples (electronic energies, gas phase; products apart; closed-shell steps only; machine-learned potential)

(barrier, reaction energy; kcal/mol)
C=NSC(=C)CC(C)C | C#N.CC(=S)CC(C)C | 35.5 ± 0.7 | -6.0 ± 0.6
CC[C@@H](C)C[C@](C)(C#N)C=N | C#N.CC[C@@H](C)C[C@H](C)C#N | 98.0 ± 0.8 | 7.5 ± 0.8
C=CC(SC#N)c1ccc(N)cc1 | C#N.C=CC(=S)c1ccc(N)cc1 | 76.4 ± 2.2 | 16.5 ± 0.9
C=CC(SC#N)C1CCC1 | C#N.C=CC(=S)C1CCC1 | 85.1 ± 2.1 | 18.6 ± 0.7
C=CC(SC#N)c1ccccc1 | C#N.C=CC(=S)c1ccccc1 | 78.1 ± 2.2 | 17.3 ± 0.8
C=C(N)C(C)C(=C)OC=N | C#N.C=C(N)C(C)C(C)=O | 37.3 ± 0.7 | -3.4 ± 0.7